Lowest calculated barriers found (gas phase, electronic energies; reactants and products apart)

**C/C=C/C(C)F.C1=CC2=C(C2)O1**
→ C/C(F)=C\[C@H](C)[C@@H]1CC2=C(C2)O1: barrier 168 ± 4 kJ/mol, ΔE = -76 ± 4 kJ/mol
→ C=C[C@H]([C@@H](C)F)[C@H]1COC2=C1C2: barrier 184 ± 4 kJ/mol, ΔE = -58 ± 4 kJ/mol
**CCC(=O)/C(=N\O)OCS**
→ C=S.CCC(=O)/C(O)=N\O: barrier 209 ± 3 kJ/mol, ΔE = +66 ± 3 kJ/mol
→ C=S.CCC(O)C(=O)N=O: barrier 274 ± 9 kJ/mol, ΔE = +170 ± 9 kJ/mol
→ C=C(O)/C(=N\OC)OCS: barrier 418 ± 9 kJ/mol, ΔE = +68 ± 3 kJ/mol
**NC(S)=C=C=S.O=CC(F)CO**
→ NC(=S)C(=C=S)[C@H](O)[C@@H](F)CO: barrier 9 ± 4 kJ/mol, ΔE = -150 ± 4 kJ/mol
→ N/C(S)=C(\C=S)OCC(F)C=O: barrier 258 ± 4 kJ/mol, ΔE = -109 ± 4 kJ/mol